Calculated reactions, lowest barriers found (gas phase, no zero-point energy; reactants and products apart; closed-shell steps only)

Start: CC(=O)/C=C/c1ccco1.O=[O+][O-]

| product | barrier (kcal/mol) | reaction energy (kcal/mol) |
|---|---|---|
| CC(=O)[C@@H]1OOO[C@H]1c1ccco1 | 3.8 ± 0.6 | -46.9 ± 0.5 |
| CC(=O)/C(=C/c1ccco1)OOO | 36.0 ± 2.1 | -44.5 ± 0.5 |

---

Start: C[C@@H]1CNC[C@@H](C)C1=C=C=O

| product | barrier (kcal/mol) | reaction energy (kcal/mol) |
|---|---|---|
| C=NCC(C)/C(C=C=O)=C/C | 45.7 ± 0.8 | 4.0 ± 0.8 |
| C[C@@H]1C=[NH+]C[C@@H](C)C1=C=C[O-] | 65.8 ± 0.9 | 44.4 ± 0.8 |
| C[C@@H]1CN2C[C@@H](C)C12C=C=O | 71.1 ± 0.8 | 19.3 ± 0.8 |
| CC1=C(C#CO)C(C)CNC1 | 78.8 ± 0.8 | 14.1 ± 0.8 |

---

Start: C=C/C=C(\C)C(C)C(C)C

| product | barrier (kcal/mol) | reaction energy (kcal/mol) |
|---|---|---|
| C[C@@H]1C=CCC(C)(C)[C@H]1C | 73.2 ± 0.5 | -17.7 ± 0.4 |

---

Start: CP(C)/C=C/C(=O)COC(F)(F)F

| product | barrier (kcal/mol) | reaction energy (kcal/mol) |
|---|---|---|
| CP(C)C1C=C(COC(F)(F)F)O1 | 50.4 ± 0.9 | 26.8 ± 0.9 |
| CP(C)/C=C/C(O)=C\OC(F)(F)F | 65.6 ± 0.9 | 9.8 ± 0.9 |
| CP(C)C=C=C(O)COC(F)(F)F | 73.0 ± 0.9 | 23.5 ± 0.9 |
| C=CC(=O)COC(F)(F)F.C=PC | 75.6 ± 2.2 | 33.2 ± 0.9 |